Lowest calculated barriers found (gas phase, no zero-point energy; products apart; closed-shell steps only; from a machine-learned potential)

Reactions of COC/N=C1/CCC(N)=NO1
→ C=NC1CCC(N)=NO1.C=O: energy change 82 ± 3 kJ/mol   barrier 224 ± 3 kJ/mol
→ CC/C(=N/COC)ON=C=N: energy change 125 ± 3 kJ/mol   barrier 439 ± 3 kJ/mol

* * *

Reactions of C[C@@H]1OC(=N)[Si@@H]1C=N
→ C[C@@H]1O[Si@@H]1C=N.[C-]#[NH+]: energy change 81 ± 2 kJ/mol   barrier 155 ± 2 kJ/mol
→ CC=O.N=C=[SiH]C=N: energy change 168 ± 2 kJ/mol   barrier 194 ± 2 kJ/mol
→ C#N.CC1OC(N)=[SiH]1: energy change 107 ± 2 kJ/mol   barrier 216 ± 3 kJ/mol
→ C/C=[SiH]\C=N.N=C=O: energy change 61 ± 2 kJ/mol   barrier 225 ± 9 kJ/mol
→ C=C[SiH](C=N)C(N)=O: energy change -90 ± 2 kJ/mol   barrier 253 ± 3 kJ/mol
→ C=C[SiH](C=N)C(=N)O: energy change -44 ± 2 kJ/mol   barrier 259 ± 2 kJ/mol
→ CC(=O)[SiH2]C=N.[C-]#[NH+]: energy change 99 ± 2 kJ/mol   barrier 296 ± 3 kJ/mol
→ CC(OC#N)[SiH2]C=N: energy change 24 ± 2 kJ/mol   barrier 343 ± 2 kJ/mol